Isomers by computed energy, kcal/mol (gas phase, electronic energies; best shapes found; ±0.6 kcal/mol)

NN1COCC(N)(/C=N/S)C1  0
NN1COC[C@]2(C1)N[C@@H]2NS  15
NN1COCC([NH3+])(/[C-]=N/S)C1  55

CC[C@@H]1SC(=N)S[C@@H]1N  0
CC[C@H](SC#N)[C@@H](N)S  12
CC[C@H](SC#N)[C@@H]([NH3+])[S-]  29

CCC(=S)C(S)(CC)NC  0
C/C=C(\S)C(S)(CC)NC  3
CCC(=S)C([S-])(CC)[NH2+]C  9

CP1CC1(C)CCBr  0
C=C(CCBr)CPC  3
CP[C@H]1C[C@H]1CCBr  10
CPC[C@]1(C)C[C@@H]1Br  11

C=C1NC(=O)C1C  0
CC1=C(N)CC1=O  3
CC1=C(C)C(=O)N1  10
C=C(N)C(C)=C=O  11
C/C(N)=C1\CC1=O  34

CC(C)=C(Br)C#N  0
CC(C)=C=C=NBr  53
CC1=C([C]NBr)C1  103